Computed barriers and reaction energies (electronic energies, gas phase; relative to separate molecules; ±3 kJ/mol)

reactant: OO[C:1](CCl)=[O:2].[N+](=[NH:3])=[N-:4]
product: OO[C:1]1(CCl)[O:2][N:4]=N[NH:3]1
bonds: formed C1–N3, O2–N4
barrier: 122 kJ/mol
reaction energy: +52 kJ/mol

reactant: OO[C:1](CCl)=[O:2].[N+](=[NH:3])=[N-:4]
product: OO[C:1](CCl)([OH:2])[N:4]=[N+]=[N-:3]
bonds: broken N3–H5; formed C1–N4, O2–H5
barrier: 130 kJ/mol
reaction energy: -7 kJ/mol